[1,2] shift of a group: 12 computed examples (gas phase, electronic energies; closed-shell steps only; from a machine-learned potential)

barrier, reaction energy in kJ/mol
CP(C)C1=CC(=O)C=CC1([O-])CC#N | CP(C)C1=CC([O-])=CC(CC#N)C1=O | 48 ± 4 | -37 ± 4
CC(=O)C(C)P(CF)CS | C=P(S)(CF)C(C)C(C)=O | 277 ± 9 | +76 ± 3
CCC(C)(O)P(C)CO | C=P(C)(O)C(C)(O)CC | 304 ± 9 | -18 ± 3
N/C=C1/N=CC12CSC2=O | [NH2+]=CC12CSC([O-])=C1C=N2 | 232 ± 3 | +107 ± 3
CCOON(C)CN | CCO[N+](C)([O-])CN | 65 ± 9 | -79 ± 2
O=[N+]([O-])C1C=CCC=C1 | O=NOC1C=CCC=C1 | 209 ± 3 | +7 ± 3
C=C1CCN(C#CON)O1 | C=C1CCN(C#C[NH2+][O-])O1 | 270 ± 9 | +104 ± 3
C=CCC1=CC(=O)C=CC1([O-])F | C=CCC1=CC([O-])=CC(F)C1=O | 39 ± 4 | +30 ± 4
C=CCC1=CC(=O)C=CC1([O-])F | C=CCC1(F)C=C([O-])C=CC1=O | 30 ± 4 | +25 ± 4
CNCC(C)C(=O)ON | CNCC(C)C(=O)[NH2+][O-] | 180 ± 3 | +113 ± 3
C=N[BH-](C(C)=O)c1n[nH+]sn1 | C=NBC1(C(C)=O)N=[S+]N[N-]1 | 114 ± 9 | +41 ± 9
C[C@]1(SCCl)SC[C@@H]1N | C[C-]1C(N)CS[S+]1CCl | 248 ± 9 | +129 ± 3